Computed reactions and their energies (gas phase, electronic energies; reactants and products apart; closed-shell steps only; machine-learned potential, ±3 kJ/mol)

From CC1CP1NN.NC1NN1
1. CC1CP1NNNC(N)N; reaction energy -129 kJ/mol

---

From C/C=C(/C=O)C1=NNC1
1. C=C/C(C=O)=C1/CNN1; reaction energy 33 kJ/mol  ([1,5] hydrogen shift)
2. C=C(N=N)/C(C=O)=C\C; reaction energy -8 kJ/mol  (ring opening)
3. C/C=C(\C#N)C=O.C=N; reaction energy -64 kJ/mol  (retro-[2+2] cycloaddition)
4. C=C/C(=C\O)C1=NNC1; reaction energy 42 kJ/mol  ([1,5] hydrogen shift)
5. C/C=C(/C=O)[C-]1CN=[NH+]1; reaction energy 78 kJ/mol  ([1,2] hydrogen shift)
6. CC/C(C=O)=C1/CN=N1; reaction energy 21 kJ/mol  ([1,5] hydrogen shift)

---

From CC(F)=C=C(S)C(C)F
1. C/C(F)=C\C(=S)C(C)F; reaction energy -82 kJ/mol  ([1,3] hydrogen shift)
2. CC#CC(=S)C(C)F.F; reaction energy 32 kJ/mol  (loss of hydrogen fluoride)
3. C[C@H](F)C#C[C@](C)(F)S; reaction energy 16 kJ/mol  ([1,3] shift of a group)
4. C=C(F)C#CC(C)F.S; reaction energy 99 kJ/mol  (loss of hydrogen sulfide)
5. C=CF.CC(F)C#CS; reaction energy 131 kJ/mol
6. C=C=C=C(S)C(C)F.F; reaction energy 81 kJ/mol  (loss of hydrogen fluoride)